Addition, calculated barrier and reaction energy (gas phase, no zero-point energy; relative to separate molecules; closed-shell steps only; ±0.8 kcal/mol)

(barrier, reaction energy; kcal/mol)
C=C(C)/N=C/C.N/C=C(/F)P1NO1 | C=C(C)N[C@@H](C)[C@@](F)(C=N)P1NO1 | 21.8 | -16.6
CC1CC12C=C2.COCN | COC[NH2+][C@@H]1[CH-][C@]12C[C@@H]2C | 28.3 | 24.7
C=CC(S)=C=O.C[C@@H]1S[C@H]1O | C/C=C(/S)C(=O)[C@@]1(C)S[C@H]1O | 58.6 | -30.1
O=C=C1C=CC1.OC1(S)C=C1Br | O=C=C1CC[C@@H]1O[C@@]1(S)C=C1Br | 39.0 | -20.9
N=C(S)C(N)Cl.N=CC1(O)CC1 | N[C@H](Cl)C(=S)N[C@H](N)C1(O)CC1 | 13.4 | -27.2
C=CC(=S)C#N.C[C@@H]1C2=C(F)[C@H]21 | C/C=C(/C#N)SC[C@@H]1C2=C(F)[C@H]21 | 46.7 | -19.2
CC1=CNOC1.N#C[C@@]12O[C@@H]1S2 | C[C@]1(/N=C/[C@@]23O[C@@H]2S3)C=NOC1 | 33.8 | -20.9
CC(=N)CC#N.FC#CCCBr | CC(=N)CC(=N)C(F)=C=CCBr | 31.0 | -26.6
C=C(F)C(=N)O.N/C(F)=C/C=S | N=C(O)[C@@H](F)C[C@H](C=S)C(=N)F | 41.9 | -22.0
CO/C=C1\CO1.CSC(C)(C)C | C[OH+][CH-]C1(CSC(C)(C)C)CO1 | 83.2 | 37.8